Computed reactions, easiest found (gas phase, electronic energies; products apart; ±3 kJ/mol)

From C/C(=C/C(=O)Cl)CON

| product | barrier (kJ/mol) | reaction energy (kJ/mol) |
|---|---|---|
| CC(/C=C(\O)Cl)=C\ON | 158 | +63 |
| C/C(C=C=O)=C\ON.Cl | 185 | +105 |
| CC(=C=C=O)CON.Cl | 197 | +170 |
| C=C(C)CC(=O)Cl.N=O | 207 | +104 |
| C=C(C=C=O)CON.Cl | 212 | +112 |
| C/C(C=O)=C/C(=O)Cl.N | 238 | -134 |